Calculated reactions, lowest barriers found (gas phase, no zero-point energy; relative to separate molecules; from a machine-learned potential, ±0.04 eV)

C=CN(C)C.CC(=O)NCOC(C)=O
→ CC(=O)OC/N=C(/C)OC(C)N(C)C: barrier 1.47 eV, reaction energy 0.11 eV  (addition)
→ CC(=O)OC/N=C(/C)OCCN(C)C: barrier 2.96 eV, reaction energy 0.47 eV  (addition)